Loss of methane, calculated (electronic energies, gas phase; products apart; closed-shell steps only; machine-learned potential)

(barrier, reaction energy; kcal/mol)
CCC(CC)C(C)N>>C.CC[C@H]1CC[C@H]1N  110.8 ± 2.1  +22.4 ± 0.6
CP(C)/C=C\C1CC1>>C.C/P=C/C=C1CC1  78.5 ± 0.6  +31.6 ± 0.6
C[Si](C)(C)/C=C/C1CC1>>C.C=[Si](C)/C=C/C1CC1  93.1 ± 0.7  +49.4 ± 0.7
CP(C)/C=C(/OC(F)(F)F)C1CC1>>C.C/P=C/C(OC(F)(F)F)=C1CC1  79.3 ± 0.9  +34.2 ± 0.9
C=C/C=N/CC(C)(O)CC>>C.C=C/C=N/CC(=O)CC  90.4 ± 0.7  +11.2 ± 0.7
CC(F)/C=C1/CC1(C)C>>C.CC1=C(/C=C(\C)F)C1  96.3 ± 0.6  +27.5 ± 0.6